Computed reactions and their energies (gas phase, no zero-point energy; products apart; closed-shell steps only; machine-learned potential, ±3 kJ/mol)

O=S(NC(=S)Nc1cccs1)([CH3:1])=[O:2] → O=S(NC(=S)Nc1cccs1)(=[CH2:1])[OH:2] ([1,3] hydrogen shift): broken C1-H3; formed O2-H3; reaction energy +192 kJ/mol

O=S(NC(=S)N[c:1]1scc[cH:2]1)([CH3:3])=[O:4] → O=S1(=[CH2:3])NC(=S)N[CH:1]2SC=C[CH:2]2[O:4]1 (rearrangement): broken C3-H5; formed C1-H5, C2-O4; reaction energy +253 kJ/mol

---

CSN(/C=[CH:1]/C)C(C(=S)Cl)=[S:2] → CS[N+]1=C[CH:1](C)[S:2]/C1=C(\[S-])Cl (ring closure (ring of 5)): formed C1-S2; reaction energy +52 kJ/mol

CS[N:2](/C=[CH:1]/C)[C:3](=S)C(Cl)=[S:4] → CS/[N:2]=C/[CH:1](C)[S:4]C(Cl)=[C:3]=S ([3,3] sigmatropic shift): broken N2-C3; formed C1-S4; reaction energy +51 kJ/mol

C/[CH:1]=C/[N:2](C(=S)C(=S)Cl)[S:3][CH3:4] → C[CH2:1]/C=[N:2]/C(=S)C(=S)Cl.[S:3]=[CH2:4] (fragmentation): broken N2-S3, C4-H5; formed C1-H5; reaction energy +96 kJ/mol

C/[CH:1]=C/[N:2](C(=S)C(=S)Cl)[S:3][CH3:4] → C[CH2:1]/C=[N:2]\C(=S)C(=S)Cl.[S:3]=[CH2:4] (fragmentation): broken N2-S3, C4-H5; formed C1-H5; reaction energy +98 kJ/mol

C/C=C/[N:1](C(C(=S)Cl)=[S:4])[S:2][CH3:3] → C/C=C/[N:1]=C(/C(=S)Cl)[SH:4].[S:2]=[CH2:3] (fragmentation): broken N1-S2, C3-H5; formed S4-H5; reaction energy +92 kJ/mol